[3,3] sigmatropic shift, calculated (gas phase, no zero-point energy; closed-shell steps only; machine-learned potential)

(barrier, reaction energy; kJ/mol)
C#CN(CC)OC(=C)C | CCN=C=CCC(C)=O | 52 ± 3 | -280 ± 3
C=C(C)SN=C=C=C=O | CC(=S)CC(=C=O)C#N | 82 ± 3 | -124 ± 3
C=C(C)C(C)ON=S | C/C=C(/C)CSN=O | 122 ± 2 | -45 ± 2
C=C1C(C(C)C)=C(Cl)C2CN12 | CC(C)C12CC1=NCC=C2Cl | 145 ± 9 | 67 ± 3
CCON=C=C(Cl)O/C=C\N | CCON(C#CCl)C(N)C=O | 150 ± 4 | 19 ± 3
C#C[C@H]1CC[C@H]1c1ccncc1 | C1=CCC/C=C2/C=CN=CC2C=1 | 152 ± 4 | 47 ± 4
C=CNC(=C)OC(=C)C=C | C=C=CCCC(=O)NC=C | 164 ± 3 | -75 ± 3
C#C[C@H]1CC[C@H]1C#N | C1=CCCC=C=NC=1 | 177 ± 2 | 103 ± 2
CC1(Cl)N=NCC/C1=C\N | C=NN1[C@H](N)C(=C)[C@]1(C)Cl | 220 ± 3 | 78 ± 3
C/C(=C\F)N1CC=CC1 | C=C[C@H]1CN=C(C)[C@H]1F | 220 ± 3 | -67 ± 3
C=C(Cl)C1=C(C)CC1(C)C#N | CC1=C=NCC(Cl)=C=C(C)C1 | 227 ± 3 | 145 ± 3
Cc1ccc([C@H]2CC[C@H]2C#N)cc1 | CC1=CC2N=C=CCC/C=C/2C=C1 | 249 ± 4 | 228 ± 4